Loss of water: 15 computed examples (gas phase, electronic energies; products apart; closed-shell steps only; ±0.6 kcal/mol)

(reaction energy, barrier; kcal/mol)
C[C@@H](O)[C@@H](CBr)S[C@H](C)P>>C/C=C(\CBr)SC(C)P.O  12  66
CCN(O)C(O)(Cl)C(=S)Br>>C/C=N/C(O)(Cl)C(=S)Br.O  -26  62
NC[C@H](N)[C@@H](N)CO>>C=C(N)C(N)CN.O  8  79
CC1(C)O[SiH2]CCC1(O)F>>CC1(C)O[SiH2]CC=C1F.O  22  81
CCCCC(C)N(N)O>>CCCCC(C)N=N.O  -18  37
CSC1=NC[C@](C)(O)[C@@H](O)C1>>CSC1=NCC(C)(O)C=C1.O  13  69
C[C@H](CNO)[C@@](C)(O)Br>>C=C(Br)C(C)CNO.O  22  80
C=C(C)[C@H](NO)[C@H](C)N>>C=C(C)C(=N)C(C)N.O  -28  61
CN(O)C1(C(=O)O)CC1>>C=NC1(C(=O)O)CC1.O  -21  61
C[C@@H](O)[C@@H](CBr)S[C@H](C)P>>C=C[C@@H](CBr)S[C@H](C)P.O  15  74
CC(C)NCO>>C=NC(C)C.O  10  53
NC1(OCNO)C=CO1>>N=COC1(N)C=CO1.O  -29  65
COC(CS)CNO>>COC(C=N)CS.O  -24  62
C[C@H]1C(=O)OC(=O)[C@H](Br)[C@@H]1O>>CC1=CC(Br)C(=O)OC1=O.O  8  62
N[C@H]1CO[C@]1(O)/C=C/F>>NC1COC1=C=CF.O  37  72